Isomers by computed energy, kcal/mol (gas phase, electronic energies; best shapes found; machine-learned potential)

CCC1OC(=O)CN1C < CC1OCCN(C)C1=O < CCC(=O)N(C)CC=O < CCC(=O)N(C)/C=C/O < C/C=C1\OC(O)CN1C
0.0, 0.7 ± 0.6, 3.7 ± 0.6, 11.8 ± 0.6, 18.6 ± 0.6

CC1=CCCC(Br)C1=O < CC1=CCCC(Br)=C1O < CC1=C(O)C(Br)CC=C1 < CC(=C=O)/C=C\CCBr < C[C@H]1C(=O)[C@]2(Br)CC[C@H]12 < C=C/C=C(C)\C(O)=C/Br < C=C1[C@H]2CC[C@@H](Br)[C@@]12O < CC1=C2O[C@H]1CC[C@H]2Br
0.0, 10.0 ± 0.6, 10.5 ± 0.6, 29.8 ± 0.6, 32.6 ± 0.6, 36.4 ± 0.6, 39.2 ± 0.6, 70.6 ± 0.6

O=CC1=CC=CCC1=O < O=CC1C=CC=CC1=O < O=C=C/C=C\C=C\C=O < O=C1CC=C[C@H]2C(=O)[C@@H]12
0.0, 3.5 ± 0.4, 23.2 ± 0.4, 26.7 ± 0.4

CSNC(=O)O < CSOC(N)=O < CSOC(=N)O
0.0, 8.0 ± 0.4, 25.8 ± 0.4

CSC1=C(CN)C(C)C=NC1 < CS[C@H]1C=N[C@@H]2[C@H](C)[C@]12CN < CS[C@H]1CN=C[C@H](C)[C@@]12CN2 < CSC1=C(CN)C(C)C=[NH+][CH-]1 < CSC1=C2CN[C@H](NC1)[C@@H]2C
0.0, 9.0 ± 0.8, 12.0 ± 0.8, 19.7 ± 0.8, 30.4 ± 0.8

C=C(C)C(=S)NC < C=C=C(NC)SC < C=C[C-](NC)[S+]=C < C=C=C([N-]C)[SH+]C
0.0, 36.3 ± 0.5, 52.5 ± 0.5, 93.7 ± 0.5

CC1=CC(=O)CN1C < CC#CC(=O)CNC < CC#C/C(O)=C\NC < C=C=C=C(O)CNC
0.0, 39.8 ± 0.6, 46.4 ± 0.6, 58.4 ± 0.6

CC(F)(C=O)CCl < CC(Cl)(C=O)CF < O=CC(CF)CCl < C[C@]1(CF)O[C@H]1Cl
0.0, 1.3 ± 0.5, 3.1 ± 0.5, 20.1 ± 0.5

CCNC(C)C(=O)C(N)=O < CCNC(C)C(=O)C(=N)O < C/C=[NH+]/C(C)/C([O-])=C(/N)O
0.0, 12.6 ± 0.7, 61.8 ± 0.7

C=C1OC[C@H](C)[C@@H]1C=O < CC1COC2=C1COC2 < C=C1OC[C@H](C)[C@@]12CO2
0.0, 12.1 ± 0.4, 19.8 ± 0.4